Loss of methane: 18 computed examples (gas phase, electronic energies; products apart; closed-shell steps only; machine-learned potential)

reaction energy, barrier in kcal/mol
C=CCC1C=C1S(C)=O | C.C=CCC1=CC1=S=O | 4.5 ± 0.6 | 58.5 ± 2.1
C/N=C(\SC)C(C)(C)O | C.C=NC(=S)C(C)(C)O | 14.2 ± 0.6 | 66.8 ± 0.6
CP(C)C1=CC1 | C.CP=C1C=C1 | 26.2 ± 0.4 | 77.3 ± 2.1
CSC[SiH3] | C.C1[SiH2]S1 | -0.4 ± 0.3 | 80.3 ± 2.0
CC(=O)C1=CC1P(C)C | C.CP(C)C1=CC1=C=O | 36.8 ± 0.6 | 83.3 ± 0.6
C/C(Br)=C(/O)C(C)Br | C.C=C(Br)/C(O)=C/Br | 23.4 ± 0.6 | 83.9 ± 2.1
CO[C@](C)(O)[C@@H](O)Br | C.COC(=O)C(O)Br | 0.3 ± 0.6 | 84.8 ± 0.6
CC(=O)NC1=CC1 | C.O=C=NC1=CC1 | 17.2 ± 0.5 | 86.2 ± 0.5
COc1ccc(C2=CC2NC(C)=O)cc1 | C.COc1ccc(C2=CC2N=C=O)cc1 | 16.3 ± 1.1 | 87.0 ± 1.1
CC(=O)NCSCC(C)(C)C | C.CC(C)(C)CSCN=C=O | 20.0 ± 0.8 | 88.2 ± 0.8
CC1=C[C@]2(C)NCS[C@@H]2C1 | C.CC1=CC2SCNC2=C1 | 25.1 ± 0.7 | 88.5 ± 0.7
CSC[Si](C)(C)C | C.CSC=[Si](C)C | 47.9 ± 0.5 | 89.2 ± 0.5
CC1=CO[C@H](Cl)[C@@]1(C)O | C.CC1=COC(Cl)C1=O | 6.9 ± 0.6 | 89.2 ± 0.7
COCSCF | C.O=CSCF | -3.8 ± 0.4 | 90.5 ± 2.1
C=C[SiH2]CC(C)CC | C.C=C[SiH2]/C=C/CC | 18.7 ± 0.6 | 94.9 ± 2.1
CC[SiH2]O/C(C)=C(/C)O | C.CC[SiH2]OC(C)=C=O | 28.1 ± 0.6 | 97.5 ± 0.6
CC[Si]1(C)CCCCC1 | C.CC=[Si]1CCCCC1 | 50.9 ± 0.6 | 98.6 ± 0.6
C=C(C)C(Br)([SiH2]C)C(C)(C)N | C.C=C(C)C(Br)([SiH2]C)C(C)=N | 9.3 ± 0.8 | 102.3 ± 0.8